Calculated barriers (electronic energies, gas phase; relative to separate molecules; closed-shell steps only)

**C1=C2CCCC=1SCO2**
* C1CC23OC[S+]4[C-]2C43C1, barrier 15.7 ± 2.1 kcal/mol
* C=C.C=C1C#CSCO1, barrier 35.9 ± 1.1 kcal/mol  (retro-[4+2] cycloaddition)

**C[C@H](P)[C@@H](C)P.N/N=C\Cl**
* C[C@H](P)[C@@H](C)P[C@H](Cl)NN, barrier 49.9 ± 0.7 kcal/mol  (addition)

**CS(=O)(=O)Cc1cccs1**
* CS(=O)(O)=Cc1cccs1, barrier 61.3 ± 0.7 kcal/mol  ([1,3] hydrogen shift)
* C=S(=O)(O)Cc1cccs1, barrier 63.5 ± 0.7 kcal/mol  ([1,3] hydrogen shift)

**N#CC1=C[C@@H]2CC[C@H]1C2**
* C=C.N#CC1=CCC=C1, barrier 47.6 ± 0.6 kcal/mol  (retro-[4+2] cycloaddition)
* C=C[C@H]1CC=C[C@@H]1C#N, barrier 74.8 ± 0.6 kcal/mol
* C=CC1CC=C(C#N)C1, barrier 77.2 ± 0.7 kcal/mol
* N#C[C@@]12C[C@H]3C[C@@H]1[C@@H]2C3, barrier 90.0 ± 2.1 kcal/mol

**C=CNC(=C=O)C=O**
* N=CCOC=C=C=O, barrier 63.8 ± 0.6 kcal/mol  ([3,3] sigmatropic shift)

**CC1(C)CCCSO1**
* C=C(C)CCCSO, barrier 65.3 ± 0.6 kcal/mol
* CC(C)(O)CCC=S, barrier 67.3 ± 0.6 kcal/mol
* CC(C)=CCCSO, barrier 68.0 ± 0.6 kcal/mol
* CC1CC(C)(C)OS1, barrier 97.3 ± 0.6 kcal/mol